Easiest reactions found, calculated (gas phase, electronic energies; products apart; ±0.03 eV)

OC1=C=CC=N[SiH]1Cl
→ O=C1C=CC=N[SiH]1Cl: ΔE = -1.54 eV   barrier 1.42 eV  ([1,3] hydrogen shift)
→ O=C=C1C=CN[SiH]1Cl: ΔE = -2.22 eV   barrier 2.62 eV

* * *

COC(Cl)(BO)C1=CC1
→ CO/C(Cl)=C1/CC1BO: ΔE = -0.66 eV   barrier 1.10 eV  ([1,3] shift of a group)
→ COC(Cl)=C=CCBO: ΔE = -0.65 eV   barrier 1.48 eV
→ COC(BO)=C1C=C1.Cl: ΔE = 0.92 eV   barrier 1.83 eV  (loss of hydrogen chloride)
→ BO.COC(Cl)=C1C=C1: ΔE = 1.90 eV   barrier 2.60 eV

* * *

CN(N)[C@@](O)(Cl)[C@@H]1CS1
→ CN(N)C(=O)C1CS1.Cl: ΔE = -0.12 eV   barrier 0.39 eV  (loss of hydrogen chloride)
→ CNN.O=C(Cl)C1CS1: ΔE = 0.58 eV   barrier 1.87 eV